[1,2] hydrogen shift, calculated (gas phase, electronic energies; closed-shell steps only)

barrier, reaction energy in eV
CO[C@]1(F)CC2=NC[C@H](C2)C1>>CO[C@]1(F)CC2=[NH+][CH-][C@H](C2)C1  3.28 ± 0.09  1.26 ± 0.03
C/C=N\CC(C)CCl>>C[C]NCC(C)CCl  3.52 ± 0.03  1.39 ± 0.02
N=CN1N=CCPC1N>>N=CN1N[C]CPC1N  3.84 ± 0.03  1.86 ± 0.03
C[SiH2]N1C=C(N)BC1>>C[SiH2][NH+]1[C-]=C(N)BC1  3.75 ± 0.02  2.48 ± 0.02
N1=NON1>>N1=[NH+][N-]O1  2.02 ± 0.02  0.37 ± 0.01
C#C[C@](C)(N)[C@@H]1CS1>>C#CC(C)(N)C1[CH-][SH+]1  3.21 ± 0.03  2.59 ± 0.02